Lowest calculated barriers found (electronic energies, gas phase; products apart; from a machine-learned potential)

reactant: C=C(C/C=C\C)[SiH2]C
product: C=C[C@H]1C[C@]1(C)[SiH2]C
barrier: 1.70 ± 0.03 eV
reaction energy: 0.20 ± 0.02 eV

reactant: C=C(C/C=C\C)[SiH2]C
product: C#C[SiH2]C.C=CCC
barrier: 2.72 ± 0.03 eV
reaction energy: 1.27 ± 0.02 eV

reactant: C=C(C/C=C\C)[SiH2]C
product: C/C=C\C=C/C[SiH2]C
barrier: 2.88 ± 0.02 eV
reaction energy: -0.25 ± 0.02 eV

reactant: C=C(C/C=C\C)[SiH2]C
product: C[SiH2][C@]12C[C@@H](C)[C@H]1C2
barrier: 3.28 ± 0.09 eV
reaction energy: 0.36 ± 0.02 eV

reactant: C=C(C/C=C\C)[SiH2]C
product: C/C=C\C=C(\C)[SiH2]C
barrier: 3.31 ± 0.02 eV
reaction energy: -0.23 ± 0.02 eV

reactant: C=C(C/C=C\C)[SiH2]C
product: C[SiH2]C1=CC(C)CC1
barrier: 4.33 ± 0.03 eV
reaction energy: -0.87 ± 0.02 eV